Calculated reactions, lowest barriers found (gas phase, electronic energies; reactants and products apart; ±0.6 kcal/mol)

From O=C1N=C2OCC1O2
  C=COC(=O)N=C=O   ΔE -81.0 kcal/mol; barrier 19.7 kcal/mol
  O=C1N=C2OC2CO1   ΔE -26.6 kcal/mol; barrier 19.8 kcal/mol  ([1,5] shift of a group)
  N#COCC=O.[C-]#[O+]   ΔE -42.5 kcal/mol; barrier 21.6 kcal/mol  (loss of carbon monoxide)

* * *

From CC1(C)C2=CC21.CC1[SiH2]C1=N
  CC1[SiH2]/C1=[NH+]\[C-]1C=CC1(C)C   ΔE -45.1 kcal/mol; barrier 7.2 kcal/mol
  CC1=C(NC2[C@H]3[C@H]2C3(C)C)[SiH2]1   ΔE -59.1 kcal/mol; barrier 14.9 kcal/mol  (addition)

* * *

From CC(=O)S(C)(=O)=O.CNC
  CC(=O)N(C)C.CS(=O)O   ΔE -14.8 kcal/mol; barrier 3.3 kcal/mol
  C.CN(C)C(=O)S(C)(=O)=O   ΔE -17.1 kcal/mol; barrier 65.8 kcal/mol

* * *

From NC(O)C#CS
  N.O=CC#CS   ΔE +8.8 kcal/mol; barrier 41.1 kcal/mol  (loss of ammonia)
  NC(O)C=C=S   ΔE -15.7 kcal/mol; barrier 45.5 kcal/mol
  N=CC#CS.O   ΔE +9.4 kcal/mol; barrier 56.9 kcal/mol  (loss of water)
  NC=C=C(O)S   ΔE -2.8 kcal/mol; barrier 57.1 kcal/mol  ([1,3] shift of a group)
  C#CS.N=CO   ΔE +10.1 kcal/mol; barrier 64.9 kcal/mol